Easiest reactions found, calculated (gas phase, electronic energies; products apart; closed-shell steps only)

From C[C@@H](S)/C(Br)=C(\Br)[C@@](C)(O)Br
* Br.CC(=O)/C(Br)=C(\Br)C(C)S, barrier 115 ± 3 kJ/mol, ΔE = +27 ± 3 kJ/mol
* Br.C=C(O)/C(Br)=C(\Br)C(C)S, barrier 123 ± 3 kJ/mol, ΔE = +86 ± 3 kJ/mol
* Br.C/C(O)=C(Br)\C(Br)=C(/C)S, barrier 169 ± 3 kJ/mol, ΔE = +14 ± 3 kJ/mol
* C[C@H]1S[C@@]1(Br)[C@@H](Br)[C@@](C)(O)Br, barrier 243 ± 9 kJ/mol, ΔE = -37 ± 3 kJ/mol
* C=C/C(Br)=C(\Br)C(C)(O)Br.S, barrier 259 ± 9 kJ/mol, ΔE = +76 ± 3 kJ/mol
* C[C@@H](S)/C(Br)=C(\Br)[C@@H](O)CBr, barrier 276 ± 3 kJ/mol, ΔE = +1 ± 3 kJ/mol
* Br.CC(S)=C=C(Br)C(C)(O)Br, barrier 282 ± 3 kJ/mol, ΔE = +85 ± 3 kJ/mol
* CC(=O)Br.CC(S)/C(Br)=C\Br, barrier 348 ± 3 kJ/mol, ΔE = +7 ± 3 kJ/mol


From CC1(C)CCCCO1
* C=C(C)CCCCO, barrier 286 ± 1 kJ/mol, ΔE = +68 ± 1 kJ/mol
* C=CCCC(C)(C)O, barrier 344 ± 1 kJ/mol, ΔE = +49 ± 1 kJ/mol
* CC(C)=CCCCO, barrier 356 ± 1 kJ/mol, ΔE = +59 ± 1 kJ/mol
* CC(C)CCCC=O, barrier 377 ± 9 kJ/mol, ΔE = +23 ± 1 kJ/mol
* CC1CCC(C)(C)O1, barrier 425 ± 2 kJ/mol, ΔE = -7 ± 1 kJ/mol
* C=C(C)OCCCC, barrier 469 ± 2 kJ/mol, ΔE = +74 ± 1 kJ/mol


From CC1=C(C)C(=N)CC1
* CC1=C(C)C(N)=CC1, barrier 314 ± 2 kJ/mol, ΔE = +25 ± 2 kJ/mol
* C=C(C)/C(C)=C1\CN1, barrier 362 ± 3 kJ/mol, ΔE = +207 ± 2 kJ/mol
* CC1=CCC(N)=C1C, barrier 372 ± 2 kJ/mol, ΔE = +27 ± 2 kJ/mol
* CC/C(C)=C(/C)C#N, barrier 404 ± 2 kJ/mol, ΔE = +24 ± 2 kJ/mol
* C=C1CCC(N)=C1C, barrier 409 ± 2 kJ/mol, ΔE = +20 ± 2 kJ/mol
* C/C=C(\C)CCC#N, barrier 433 ± 2 kJ/mol, ΔE = +38 ± 2 kJ/mol